Loss of acetaldehyde, calculated barrier and reaction energy (electronic energies, gas phase; products apart; closed-shell steps only; machine-learned potential)

barrier, reaction energy in kcal/mol
CCO[C@H]1N=N[C@@H](CC)CO1 → CC=O.CCC1COC=NN1: 47.8 ± 0.8, -4.3 ± 0.8
CCN(C)OC(C)O → CC=O.CCN(C)O: 51.5 ± 0.6, 16.7 ± 0.6
C=COC(O)(C=O)/C=C/Br → CC=O.O=CC(O)=C=CBr: 53.9 ± 0.7, 21.2 ± 0.7
CC(=O)C1(Cl)CCC=C1C → CC1=C(Cl)CC=C1.CC=O: 61.8 ± 0.7, 25.8 ± 0.7
CCOC(C)CCO → CC=O.CCCCO: 91.0 ± 2.0, 8.6 ± 0.3
CC(O)C(C)(C)Cl → CC(C)Cl.CC=O: 94.3 ± 0.5, 16.8 ± 0.5